Hydrogen transfer between molecules, calculated barrier and reaction energy (gas phase, electronic energies; relative to separate molecules; products in contact; machine-learned potential)

(barrier, reaction energy; kcal/mol)
N#CCC(N)=O.[CH2-][S+](C)C | C[S+](C)C.N#C/C=C(/N)[O-] | 4 ± 1 | -14 ± 1
C#CS.NN | C#C[S-].N[NH3+] | 5 ± 1 | -2 ± 1
C#CCN.O=[O+][O-] | C#CC=[NH2+].[O-]OO | 19 ± 2 | -1 ± 2
CC1=CN=NC1.CN(C)CO | C=[N+](C)CO.CC1=C[N-]NC1 | 43 ± 2 | 41 ± 2
C#CSC.c1c[nH]cn1 | C=C=[S+]C.c1c[n-]cn1 | 46 ± 1 | 39 ± 1